Loss of fluoromethane, calculated (gas phase, electronic energies; products apart, ions in contact; closed-shell steps only; ±0.03 eV)

reaction energy in eV
- CC[Si](C)(O)CF → CC[Si](C)=O.CF: 1.60
- CC(=O)OC([O-])(F)CS(C)=O → CC(=O)OC(=O)CS[O-].CF: 0.80
- CN(CF)SN → C=NSN.CF: 1.05
- CS[C@@H](C)[C@@](C)(S)CF → CF.CSC(C)C(C)=S: 0.81
- CO[C@@]1(F)SNN[C@]1(C)O → CC1(O)NNSC1=O.CF: 0.42
- COC(F)(CN)CO → CF.NCC(=O)CO: 0.47